Computed reactions, easiest found (gas phase, no zero-point energy; reactants and products apart; closed-shell steps only; from a machine-learned potential)

From Cl/C(Br)=C1\OP1.NC1=C(O)C1N
1. N/C=C(\N)C(=O)P/C(O)=C(/Cl)Br; barrier 12 ± 1 kcal/mol; energy change -90 ± 1 kcal/mol
2. N=C1[C@@H](N)[C@]1(O)P/C(O)=C(/Cl)Br; barrier 12 ± 1 kcal/mol; energy change -46 ± 1 kcal/mol

From CCCCC(C)NC
1. C=CCCCC.CN; barrier 73 ± 1 kcal/mol; energy change +20 ± 1 kcal/mol
2. C.CCCC/C=N\C; barrier 85 ± 2 kcal/mol; energy change +16 ± 1 kcal/mol
3. CCCC(C)CNC; barrier 124 ± 1 kcal/mol; energy change +1 ± 1 kcal/mol

From C[BH2-][OH+]COC(C)=O
1. CBOCOC(C)=O.[H][H]; barrier 24 ± 1 kcal/mol; energy change -16 ± 1 kcal/mol
2. BOCOC(C)=O.C; barrier 30 ± 1 kcal/mol; energy change -18 ± 1 kcal/mol
3. C=C(O)OC[OH+][BH2-]C; barrier 81 ± 1 kcal/mol; energy change +31 ± 1 kcal/mol

From N=C[C@@H]1C[C@@](N)(F)C(=O)N1
1. F.N=CC1CC(=N)C(=O)N1; barrier 49 ± 1 kcal/mol; energy change +14 ± 1 kcal/mol
2. N=C[C@@H]1C[C@@](N)(F)C(O)=N1; barrier 55 ± 1 kcal/mol; energy change +12 ± 1 kcal/mol
3. N=CC(CC(=N)F)N[C]O; barrier 73 ± 1 kcal/mol; energy change +53 ± 1 kcal/mol
4. N.N=CC1C=C(F)C(=O)N1; barrier 74 ± 1 kcal/mol; energy change +25 ± 1 kcal/mol
5. C#N.NC1(F)CCNC1=O; barrier 103 ± 1 kcal/mol; energy change +9 ± 1 kcal/mol

From C=C=CN1SC1C
1. C=C=C/[N+]([S-])=C\C; barrier 26 ± 1 kcal/mol; energy change +2 ± 1 kcal/mol
2. C=C1C=NC(C)S1; barrier 33 ± 1 kcal/mol; energy change -56 ± 1 kcal/mol
3. C=C/C=N\C(C)=S; barrier 36 ± 2 kcal/mol; energy change -39 ± 1 kcal/mol
4. C#C/C=N/C(C)S; barrier 45 ± 1 kcal/mol; energy change -14 ± 1 kcal/mol
5. C=C/C=N/SC=C; barrier 47 ± 1 kcal/mol; energy change -25 ± 1 kcal/mol
6. C=C=C[N-]/[S+]=C/C; barrier 48 ± 1 kcal/mol; energy change +11 ± 1 kcal/mol

From [BH3-]/[NH+]=C\O
1. BNC=O.[H][H]; barrier 13 ± 1 kcal/mol; energy change +1 ± 1 kcal/mol
2. BNCO; barrier 31 ± 1 kcal/mol; energy change -17 ± 1 kcal/mol
3. BN=CO.[H][H]; barrier 50 ± 1 kcal/mol; energy change +22 ± 1 kcal/mol

From C=C(CBCC)P(C)N
1. CCBCC1(C)NP1C; barrier 70 ± 1 kcal/mol; energy change +10 ± 1 kcal/mol
2. C=CCBCC.C=PN; barrier 89 ± 1 kcal/mol; energy change +28 ± 1 kcal/mol
3. CP(N)C1CBCCC1; barrier 101 ± 1 kcal/mol; energy change -18 ± 1 kcal/mol

From O=C=NSN1CC1
1. C=C.N#SN=C=O; barrier 39 ± 1 kcal/mol; energy change +19 ± 1 kcal/mol
2. C/C=N/SN=C=O; barrier 54 ± 2 kcal/mol; energy change -18 ± 1 kcal/mol
3. C=[N+]1CC([O-])=NS1; barrier 56 ± 1 kcal/mol; energy change +11 ± 1 kcal/mol
4. N#COCCN=S; barrier 58 ± 1 kcal/mol; energy change +21 ± 2 kcal/mol
5. C1=NC1.O=CN=S; barrier 69 ± 1 kcal/mol; energy change +61 ± 2 kcal/mol

From C[C@@]1(F)C[C@@H](O)NCS1
1. CC(F)(CC=O)SCN; barrier 48 ± 1 kcal/mol; energy change +15 ± 1 kcal/mol
2. C=N[C@H](O)C[C@@](C)(F)S; barrier 50 ± 1 kcal/mol; energy change +21 ± 1 kcal/mol
3. CC1(F)CC=NCS1.O; barrier 59 ± 1 kcal/mol; energy change +14 ± 1 kcal/mol
4. C=C1CC(O)NCS1.F; barrier 65 ± 1 kcal/mol; energy change +18 ± 1 kcal/mol
5. C=C(F)CC(O)NCS; barrier 75 ± 1 kcal/mol; energy change +23 ± 1 kcal/mol
6. CC(C)(F)SCNC=O; barrier 78 ± 1 kcal/mol; energy change -1 ± 1 kcal/mol

From C=C/C=C\C(=O)C(=O)OC
1. COC(=O)C1=CC=CCO1; barrier 22 ± 1 kcal/mol; energy change -4 ± 1 kcal/mol
2. C=C=C/C=C(\O)C(=O)OC; barrier 40 ± 1 kcal/mol; energy change +14 ± 1 kcal/mol
3. COC(=O)C/C=C\C=C=O; barrier 46 ± 1 kcal/mol; energy change -1 ± 1 kcal/mol
4. CO[C@@]12CC=C[C@@H](O1)C2=O; barrier 68 ± 2 kcal/mol; energy change +19 ± 1 kcal/mol

From C=C/C=C(/Cl)C(=O)Cc1ccccc1
1. ClC1=C(Cc2ccccc2)OCC=C1; barrier 24 ± 1 kcal/mol; energy change -1 ± 1 kcal/mol
2. C=C[C@@H](C(Cl)=C=O)[C@H]1C=CC=CC1=C; barrier 67 ± 1 kcal/mol; energy change +45 ± 1 kcal/mol

From CC1(N)CC=C1N
1. C=C/C(N)=C(\C)N; barrier 31 ± 1 kcal/mol; energy change -10 ± 1 kcal/mol
2. C=C/C(N)=C(/C)N; barrier 42 ± 1 kcal/mol; energy change -6 ± 1 kcal/mol
3. C[C@@]12CC[C@]1(N)N2; barrier 74 ± 1 kcal/mol; energy change +12 ± 1 kcal/mol
4. CC(N)CC=C=N; barrier 91 ± 1 kcal/mol; energy change +4 ± 1 kcal/mol